Computed reactions, easiest found (gas phase, no zero-point energy; products apart; closed-shell steps only; ±0.02 eV)

Start: C=C(F)[SiH2]CNNC

| product | reaction energy (eV) | barrier (eV) | kind |
|---|---|---|---|
| C=C(F)[SiH2]NC.C=N | -0.78 | 1.74 |  |
| C[NH+]1C[C-](F)[SiH2]CN1 | +2.26 | 2.32 | ring closure (ring of 6) |
| C=C[SiH](F)CNNC | -2.37 | 2.35 |  |
| C=C(F)[SiH2]C=N.CN | -0.09 | 2.52 | loss of methylamine |